Loss of hydrogen fluoride, calculated reaction energy and barrier (gas phase, electronic energies; products apart; closed-shell steps only; ±2 kJ/mol)

reaction energy, barrier in kJ/mol
- C=C(OC)SC(C)C(C)(C)F → C=C(OC)SC(C)C(=C)C.F: 68, 242
- C[C@@H](F)[C@@H]1C[C@@]1(C)F → C=C[C@@H]1C[C@@]1(C)F.F: 65, 250
- NO[C@@H](C=S)[C@@H](O)F → F.NOC(C=O)C=S: 50, 203
- N#CC(N)CC(F)(F)F → F.N#CC(N)C=C(F)F: 134, 312
- C=C=C=C(N)C(O)CF → C=C=C=C(N)C(=C)O.F: 27, 285
- CC(N)(C#N)CF → CCC(=N)C#N.F: 34, 342
- C#CC(N)CF → C#CC(=C)N.F: 23, 265
- N#CC(N)CC(F)F → F.N#CC(N)/C=C/F: 104, 302
- C=C(/N=C\F)C(C)S → C=C1N=CSC1C.F: -39, 178
- OC1=NS[C@@H](F)[C@H](Cl)C1 → F.OC1=NSC=C(Cl)C1: 23, 228
- C[C@H]1[C@H](CS)OC[C@@H]1F → C[C@@H]1C=CO[C@H]1CS.F: 41, 282
- CCC(C)(F)[Si](C)(C)C → C/C=C(\C)[Si](C)(C)C.F: 44, 217
- C[C@@H]1CN2O[C@@H]2N[C@H]1F → C[C@H]1C=N[C@H]2ON2C1.F: 65, 199
- CC(F)(S)C(C)(C)Cl → C=C(S)C(C)(C)Cl.F: 59, 231
- FC1=C(Br)CCC1 → BrC1=C=CCC1.F: 301, 475